Computed reactions, easiest found (gas phase, no zero-point energy; products apart)

**C=C1C[C@H](C)CC[C@@H]1Cl**
→ C=C1C=CCC(C)C1.Cl: barrier 52 ± 1 kcal/mol; reaction energy +15 ± 1 kcal/mol  (loss of hydrogen chloride)
→ C=CCCC(Cl)C(=C)C: barrier 63 ± 1 kcal/mol; reaction energy +23 ± 1 kcal/mol
→ C=CC(C)C/C(C)=C/Cl: barrier 71 ± 1 kcal/mol; reaction energy +23 ± 1 kcal/mol
→ C=C(C)C(Cl)C/C=C\C: barrier 72 ± 1 kcal/mol; reaction energy +22 ± 1 kcal/mol
→ C=CC(C)C/C(C)=C\Cl: barrier 72 ± 1 kcal/mol; reaction energy +23 ± 1 kcal/mol
→ C#CCC(C)CCCCl: barrier 120 ± 1 kcal/mol; reaction energy +37 ± 1 kcal/mol
→ Cl[C@H]1CC[C@H]2CC[C@H]1C2: barrier 122 ± 1 kcal/mol; reaction energy +73 ± 1 kcal/mol
**CC[Si@]1(ON)C[C@@](O)(F)[C@H]1S**
→ CC[Si](F)(C/C(O)=C/S)ON: barrier 34 ± 1 kcal/mol; reaction energy -49 ± 1 kcal/mol
→ CC[Si@]1(ON)CC(=O)[C@H]1S.F: barrier 39 ± 1 kcal/mol; reaction energy +8 ± 1 kcal/mol  (loss of hydrogen fluoride)
→ CC[Si@]1(N)OC[C@@](O)(F)[C@H]1S: barrier 42 ± 2 kcal/mol; reaction energy -73 ± 1 kcal/mol
→ CC[Si@@](C)(ON)[C@H](S)C(=O)F: barrier 74 ± 1 kcal/mol; reaction energy -23 ± 1 kcal/mol
→ CC[Si@@H]1C[C@@](O)(F)[C@H]1S.N=O: barrier 77 ± 1 kcal/mol; reaction energy +63 ± 1 kcal/mol